[1,5] hydrogen shift, calculated (gas phase, electronic energies; closed-shell steps only; from a machine-learned potential, ±0.6 kcal/mol)

(barrier, reaction energy; kcal/mol)
C#C/C(=N\CN)C(=C)CC | C#CC(/N=C/N)=C(/C)CC | 68 | -14
ClCSc1cccnc1 | ClCSC1C=C=CN=C1 | 115 | 77
CC(=O)/N=C(\N)F | C/C(O)=N/C(=N)F | 8 | 5
CC/C(C#CN)=C/N | CCC(=C=CN)C=N | 40 | -1
CC(C)C1N=CC1=O | CC(C)C1=NC=C1O | 98 | 40
COCc1ccc(N)cc1 | COCC1C=CC(=N)C=C1 | 108 | 25